Easiest reactions found, calculated (gas phase, no zero-point energy; products apart; from a machine-learned potential)

reaction, reaction energy, barrier (kJ/mol)
CC(=S)CC(C)(C)C#N>>C=C(C)SN=C=C(C)C,+158 ± 3,198 ± 3
CC(=S)CC(C)(C)C#N>>C=C(C)C#N.C=C(C)S,+110 ± 3,209 ± 3
CC(=S)CC(C)(C)C#N>>C=C(S)CC(C)(C)C#N,+18 ± 3,247 ± 3
CC(=S)CC(C)(C)C#N>>C/C(S)=C/C(C)(C)C#N,+16 ± 3,265 ± 3
CC(=S)CC(C)(C)C#N>>CC1(C)CC(=S)CC1=N,-1 ± 3,369 ± 3
CC(=S)CC(C)(C)C#N>>CC1=CC(C)(C)C(=N)S1,-29 ± 3,372 ± 9